Computed reactions, easiest found (gas phase, no zero-point energy; products apart; closed-shell steps only; from a machine-learned potential)

product, barrier, reaction energy (kcal/mol)

COC[C@H](CS)[C@H](C)NO
COCC(CS)C(C)=N.O	61 ± 1	-28 ± 1  (loss of water)
C=CC(CS)COC.NO	72 ± 1	22 ± 1
C=S.COCCC(C)NO	83 ± 1	28 ± 1
CO[C@H](O)[C@H](CS)[C@H](C)N	83 ± 2	-40 ± 1
C.COCC(/C=N/O)CS	91 ± 2	8 ± 1  (loss of methane)